Calculated reactions (gas phase, no zero-point energy; from a machine-learned potential, ±2 kJ/mol)

Reactions of N=C(O)C(=O)Cl
  NC(=O)C(=O)Cl   Ea = 160 kJ/mol
  Cl.N#CO.[C-]#[O+]   Ea = 216 kJ/mol
  N=C1OC1(O)Cl   Ea = 223 kJ/mol
  O=C1NC1(O)Cl   Ea = 223 kJ/mol
  N#CC(=O)Cl.O   Ea = 291 kJ/mol

* * *

Reactions of CN(C)C1CCN=N1
  C1=NN=CC1.CNC   Ea = 198 kJ/mol
  CN(C)C1=NN=CC1.[H][H]   Ea = 232 kJ/mol
  C[N+](C)=C1CC[N-]N1   Ea = 261 kJ/mol
  C1=NNCC1.C=NC   Ea = 267 kJ/mol
  CN(C)C1CC=[NH+][N-]1   Ea = 282 kJ/mol